Loss of fluoromethane, calculated (gas phase, no zero-point energy; relative to the pair in contact; products in contact; closed-shell steps only; ±0.7 kcal/mol)

(reaction energy, barrier; kcal/mol)
C=[O+]C.O=C(F)CO>>C=O.CF.[O+]#CCO  16  60
C=[O+]C.CC(=O)CC(=O)F>>C=O.CC(=O)CC#[O+].CF  17  60
C=[O+]C.CCC(=O)F>>C=O.CCC#[O+].CF  11  60
C=[O+]C.NCCC(=O)F>>C=O.CF.NCCC#[O+]  12  35
C=[O+]C.CC#CCC(=O)F>>C=O.CC#CCC#[O+].CF  13  60
C=[O+]C.CN(C)CC(=O)F>>C=O.CF.CN(C)CC#[O+]  11  60
C=[O+]C.O=C(O)CCC(=O)F>>C=O.CF.O=C(O)CCC#[O+]  12  60
C=[O+]C.CS(=O)CC(=O)F>>C=O.CF.CS(=O)CC#[O+]  26  74
C=[O+]C.CS(=O)(=O)CC(=O)F>>C=O.CF.CS(=O)(=O)CC#[O+]  28  62